Calculated reactions, lowest barriers found (gas phase, no zero-point energy; products apart, ions in contact)

C=C(C)OC(S)CO

| product | barrier (kJ/mol) | reaction energy (kJ/mol) |
|---|---|---|
| CC(C)=O.OCC=S | 116 ± 2 | +10 ± 2 |
| C=C(C)O.OCC=S | 177 ± 2 | +56 ± 2 |
| CC(C)=O.O/C=C/S | 205 ± 2 | +8 ± 2 |
| C[C@@H]1CS[C@@H](CO)O1 | 259 ± 9 | -67 ± 2 |
| C=C(C)OC(O)CS | 292 ± 2 | -27 ± 2 |

COC#CC=S

| product | barrier (kJ/mol) | reaction energy (kJ/mol) |
|---|---|---|
| C#CC(=S)OC | 203 ± 2 | -72 ± 2 |
| CSC=C=C=O | 235 ± 4 | -125 ± 2 |
| SC=C=C1CO1 | 264 ± 2 | +35 ± 2 |
| C=[O+]C=C=C[S-] | 308 ± 9 | +191 ± 9 |

ClCN1CCNC1

| product | barrier (kJ/mol) | reaction energy (kJ/mol) |
|---|---|---|
| C=NCC[NH+]=C.[Cl-] | 159 ± 2 | +147 ± 2 |
| C=NCCNCCl | 286 ± 2 | +44 ± 2 |
| C=NCNCCCl | 308 ± 2 | +50 ± 2 |
| ClC[NH+]1C[CH-]NC1 | 368 ± 2 | +330 ± 2 |
| C=NCN(C)CCl | 454 ± 2 | +56 ± 2 |